Easiest reactions found, calculated (gas phase, electronic energies; products apart; machine-learned potential)

reaction, barrier, reaction energy (kJ/mol)
C[C@@H]1S[C@@](C)(O)[C@H]1C >> CC(=O)[C@@H](C)[C@H](C)S  154 ± 2  -26 ± 2
C[C@@H]1S[C@@](C)(O)[C@H]1C >> C=C(O)[C@@H](C)[C@H](C)S  204 ± 2  23 ± 2
C[C@@H]1S[C@@](C)(O)[C@H]1C >> C/C=C(/C)O.CC=S  212 ± 2  112 ± 2
C[C@@H]1S[C@@](C)(O)[C@H]1C >> C/C=C/C.CC(O)=S  251 ± 2  58 ± 2
C[C@@H]1S[C@@](C)(O)[C@H]1C >> C=C[C@H](C)[C@](C)(O)S  260 ± 9  35 ± 2
C[C@@H]1S[C@@](C)(O)[C@H]1C >> C[C@@H]1[C@H](O)CS[C@H]1C  306 ± 2  -41 ± 2